Computed reactions, easiest found (gas phase, electronic energies; products apart; closed-shell steps only; machine-learned potential)

reaction, barrier, reaction energy (kcal/mol)
C/C(N)=C/[C@@H](C)[C@H](C)F>>C/C=C/C(C)=N.CCF,69.7 ± 0.7,+21.6 ± 0.6
C/C(N)=C/[C@@H](C)[C@H](C)F>>C.CC(=N)/C=C/C(C)F,70.4 ± 0.6,+17.6 ± 0.6
C/C(N)=C/[C@@H](C)[C@H](C)F>>C/C=C\C(C)N.C=CF,77.3 ± 0.6,+36.9 ± 0.6
C/C(N)=C/[C@@H](C)[C@H](C)F>>C=C([NH3+])[CH-][C@@H](C)[C@H](C)F,83.5 ± 0.7,+63.5 ± 0.6
O[C@@H]1OCOC[C@@H]1N=S>>O=COCOC/C=N/S,26.9 ± 2.1,-16.1 ± 2.1
O[C@@H]1OCOC[C@@H]1N=S>>O[C@@H]1OC[O+]=C[C@@H]1N[S-],46.1 ± 2.1,+21.4 ± 2.1
O[C@@H]1OCOC[C@@H]1N=S>>C1OC[C@@H]2NSO[C@@H]2O1,53.8 ± 2.1,-13.1 ± 2.1
O[C@@H]1OCOC[C@@H]1N=S>>OC1OCOC/C1=N\S,55.2 ± 2.1,-15.7 ± 2.1
O[C@@H]1OCOC[C@@H]1N=S>>OC1OCOC/C1=N/S,56.0 ± 2.1,-15.2 ± 2.1
CCC(CC)CC(C)SC>>C=CCC(CC)CC.CS,71.8 ± 0.7,+24.1 ± 0.7
CCC(CC)CC(C)SC>>CCC(CC)C(C)CSC,93.9 ± 0.7,+3.0 ± 0.7
CC1S/C1=C(/C#N)C(=O)Br>>CC1N=C(Br)C(=C=O)C1=S,46.4 ± 0.7,-3.7 ± 0.7
CC1S/C1=C(/C#N)C(=O)Br>>CC1N=C1C(=C=S)C(=O)Br,61.6 ± 0.7,+34.1 ± 0.7